Lowest calculated barriers found (gas phase, electronic energies; reactants and products apart; closed-shell steps only; machine-learned potential)

Start: C=C1C2OO/C(=N/C)N12
- C=C(C=O)N1C(=O)N1C: activation energy 15.6 ± 0.7 kcal/mol, ΔE = -55.8 ± 0.6 kcal/mol

Start: CCCBO.COCC(N)F
- CCCCC(N)F.COBO: activation energy 73.9 ± 0.8 kcal/mol, ΔE = -40.3 ± 0.8 kcal/mol
- CCCC.NC(F)COBO: activation energy 78.6 ± 0.8 kcal/mol, ΔE = -42.8 ± 0.8 kcal/mol

Start: C=NC(O)C(=O)Cl
- C=NC=O.Cl.[C-]#[O+]: activation energy 33.8 ± 0.5 kcal/mol, ΔE = +13.9 ± 0.5 kcal/mol
- O/C=N/CCl.[C-]#[O+]: activation energy 45.0 ± 0.5 kcal/mol, ΔE = -2.1 ± 0.5 kcal/mol
- C=N.O=CC(=O)Cl: activation energy 46.2 ± 0.5 kcal/mol, ΔE = +20.9 ± 0.5 kcal/mol
- C=N[C@@H]1O[C@@]1(O)Cl: activation energy 56.1 ± 0.5 kcal/mol, ΔE = +24.9 ± 0.5 kcal/mol
- C=NC(O)=C=O.Cl: activation energy 58.4 ± 0.5 kcal/mol, ΔE = +37.1 ± 0.5 kcal/mol
- C#N.O/C=C(\O)Cl: activation energy 58.5 ± 0.5 kcal/mol, ΔE = +21.7 ± 0.5 kcal/mol
- C=N/C(O)=C(\O)Cl: activation energy 76.8 ± 0.5 kcal/mol, ΔE = +10.4 ± 0.5 kcal/mol
- C=NC(Cl)C(=O)O: activation energy 79.9 ± 0.5 kcal/mol, ΔE = -9.6 ± 0.5 kcal/mol

Start: C=CNNCC(=C)C
- C=C(C)C=N.CC=N: activation energy 38.7 ± 0.6 kcal/mol, ΔE = -14.4 ± 0.6 kcal/mol
- CC1(C)CC=NNC1: activation energy 44.6 ± 0.6 kcal/mol, ΔE = -31.4 ± 0.6 kcal/mol
- C=C(C)CN/N=C/C: activation energy 59.3 ± 0.6 kcal/mol, ΔE = -9.0 ± 0.6 kcal/mol

Start: C=CC(N)CC.ClP[C@]12C[C@H]1C2
- CC[C@@H](N)[C@H](C)P(Cl)[C@]12C[C@H]1C2: activation energy 66.6 ± 0.9 kcal/mol, ΔE = -32.9 ± 0.8 kcal/mol

Start: N=C=CPN.O=C1C(=O)N1P
- N#C[C@@H](PN)[C@]1(O)C(=O)N1P: activation energy 20.3 ± 0.8 kcal/mol, ΔE = -34.2 ± 0.8 kcal/mol
- N=C=CPNC1(O)C(=O)N1P: activation energy 33.6 ± 0.8 kcal/mol, ΔE = -10.3 ± 0.8 kcal/mol
- NPC#CNC1(O)C(=O)N1P: activation energy 37.9 ± 0.8 kcal/mol, ΔE = +0.5 ± 0.8 kcal/mol

Start: C[C@@]1([C@@H](F)Cl)COCC1=S
- C=C(COCC=S)C(F)Cl: activation energy 66.0 ± 0.7 kcal/mol, ΔE = +24.5 ± 0.7 kcal/mol
- C[C@@]1([C@@H](F)Cl)C=[O+]C[C@H]1[S-]: activation energy 66.3 ± 0.7 kcal/mol, ΔE = +47.4 ± 2.1 kcal/mol
- C[C@@]1(F)COCC(=S)[C@@H]1Cl: activation energy 88.3 ± 0.7 kcal/mol, ΔE = -2.7 ± 0.7 kcal/mol
- CC(C)(C(=S)C=O)C(F)Cl: activation energy 89.5 ± 2.1 kcal/mol, ΔE = -0.5 ± 0.7 kcal/mol

Start: CSC/C=C(\F)OCCN
- C=CN.CSCCC(=O)F: activation energy 41.7 ± 0.7 kcal/mol, ΔE = -10.6 ± 0.7 kcal/mol
- C=CC(F)OCCN.C=S: activation energy 50.5 ± 0.7 kcal/mol, ΔE = +28.0 ± 0.7 kcal/mol
- CSCCC1(F)NCCO1: activation energy 57.5 ± 0.7 kcal/mol, ΔE = -22.1 ± 0.7 kcal/mol
- C=CN.CSC/C=C(/O)F: activation energy 70.0 ± 0.7 kcal/mol, ΔE = +13.5 ± 0.7 kcal/mol
- CSCC=C=O.NCCF: activation energy 73.1 ± 0.7 kcal/mol, ΔE = +12.4 ± 0.7 kcal/mol
- C=N.CO/C(F)=C/CSC: activation energy 87.7 ± 2.1 kcal/mol, ΔE = +25.9 ± 0.7 kcal/mol
- CSCC#CF.NCCO: activation energy 89.9 ± 0.7 kcal/mol, ΔE = +52.9 ± 0.7 kcal/mol